Calculated barriers (gas phase, no zero-point energy; from a machine-learned potential)

reaction, barrier (kJ/mol)
CSC(O)C(=O)C=O >> C=S.O=C/C(O)=C/O  171 ± 2
CSC(O)C(=O)C=O >> CS.O=CC(=O)C=O  229 ± 2
CSC(O)C(=O)C=O >> CSC=O.O=C=CO  232 ± 2
CSC(O)C(=O)C=O >> CS[C@H]1O[C@H](O)C1=O  236 ± 2
CSC(O)C(=O)C=O >> CS/C(O)=C(\O)C=O  308 ± 2
CC(O)P1NN1C >> C[N-]/[NH+]=P/C(C)O  124 ± 2
CC(O)P1NN1C >> CN=P(=N)C(C)O  162 ± 9
CC(O)P1NN1C >> CC1OP1N(C)N  175 ± 2
CC(O)P1NN1C >> C=CP1NN1C.O  300 ± 2